Partners for O/C=C\CF: lowest calculated barriers found (gas phase, no zero-point energy; reactants and products apart; ±0.6 kcal/mol)

barrier and reaction energy in kcal/mol
methylborane → CBC(CO)CF   -3.5   -29.9
furan → O=C[C@@H](CF)[C@@H]1CC=CO1   39.0   -13.3
ethanol → CCO.O=CCCF   37.7   -7.0
boron trifluoride → F.FC/C=C\OB(F)F   24.3   5.9
ozone → O[C@@H]1OOO[C@@H]1CF   3.1   -58.5
hydroxyborane → C=CC=O.[OH2+][BH2-]F   4.7   -4.7
isoprene → C=C(C)[C@@H](C)[C@H](C=O)CF   28.9   -27.0